Calculated barriers (electronic energies, gas phase; ±0.9 kcal/mol)

# NC1N(N)C[O+]1[BH-]1CC2=NNC=C12
→ N/C=[N+](/N)CO[BH-]1CC2=NNC=C12: barrier 10.1 kcal/mol  (ring opening)